Lowest calculated barriers found (electronic energies, gas phase; reactants and products apart; from a machine-learned potential, ±0.04 eV)

reactant: C=CC#CC=O.Cc1csc(N)c1
product: CC1=C[C@@]2(N)C[C@@H](C#CC=O)[C@@H]1S2
barrier: 1.01 eV
reaction energy: -0.59 eV

reactant: C=CC#CC=O.Cc1csc(N)c1
product: Cc1csc(NCC=C=CC=O)c1
barrier: 1.53 eV
reaction energy: -0.96 eV

reactant: CCNN1CONC1Cl
product: CCNN1C=NOC1.Cl
barrier: 0.65 eV
reaction energy: +0.15 eV